Calculated reactions, lowest barriers found (electronic energies, gas phase; relative to separate molecules; products in contact; ±2 kcal/mol)

{"reactant": "CN(S)P(C)C.N=CC(N)C=O", "reactions_kcal_mol": [{"product": "C=O.CN([S-])P(C)C.N=CC=[NH2+]", "barrier": 53.9, "reaction_energy": 34.6, "type": "loss of formaldehyde"}]}